Substituent effects on [R]C(C=C)CCC=C, calculated (electronic energies, gas phase; lowest routes found; from a machine-learned potential, ±0.6 kcal/mol)

R = chloro: C=CCCC(Cl)C=C → ClC1=CCCCCC1

| R | barrier (kcal/mol) | reaction energy (kcal/mol) |
|---|---|---|
| cyano | 47.4 | -22.2 |
| silyl | 47.0 | -21.3 |
| methylthio | 49.0 | -19.9 |
| methyl | 49.1 | -20.1 |
| chloromethyl | 48.3 | -21.4 |
| fluoro | 51.3 | -19.7 |
| chloro | 51.3 | -18.6 |
| 4-methylphenyl | 48.8 | -21.7 |